Computed reactions, easiest found (electronic energies, gas phase; reactants and products apart; closed-shell steps only)

reaction, reaction energy, barrier (kJ/mol)
CC(=N)[C@H]1[C@H](F)N1C=S>>C/C(N)=C/C(F)N=C=S,-129 ± 3,175 ± 3
CCOC1(C(C)C)NCNO1>>C=NOC(N)(OCC)C(C)C,22 ± 3,277 ± 3
CCOC1(C(C)C)NCNO1>>CCOC(O)(NC=N)C(C)C,-162 ± 3,283 ± 9
CCOC1(C(C)C)NCNO1>>CCC.CCOC1=NCNO1,54 ± 3,419 ± 3
CC(Br)(CCl)/N=C\F>>Br.C=C(CCl)/N=C\F,82 ± 2,184 ± 2
CC(Br)(CCl)/N=C\F>>C/C(CCl)=N\C(F)Br,15 ± 2,194 ± 2
CC(Br)(CCl)/N=C\F>>F.[C-]#[N+]C(C)(Br)CCl,77 ± 2,225 ± 2
CC(Br)(CCl)/N=C\F>>C/C(Br)=C\Cl.N=CF,79 ± 2,317 ± 2
CP(C)C=S>>CC1SP1C,-66 ± 2,224 ± 8
CP(C)C=S>>C=P(C)=CS,146 ± 2,272 ± 9
CP(C)C=S>>C=PC.C=S,152 ± 2,283 ± 2
CP(C)C=S>>C/P=C/SC,16 ± 2,289 ± 2
CP(C)C=S>>C.CP=C=S,81 ± 1,318 ± 9
COC(O)OCCl>>CO.O=COCCl,25 ± 2,188 ± 2
COC(O)OCCl>>COC(=O)OCCl.[H][H],28 ± 2,339 ± 2
C=CN(C#N)/C(=C/OC)CC>>CC[C-]1C(OC)CC=[N+]1C#N,103 ± 3,212 ± 3
C=CN(C#N)/C(=C/OC)CC>>C=CN=C=N.CC=C=COC,153 ± 3,303 ± 3
C=CN(C#N)/C(=C/OC)CC>>C/C=N\C#N.CCC#COC,152 ± 3,317 ± 3
C=CN(C#N)/C(=C/OC)CC>>C=CN1C(=N)CC/C1=C\OC,-67 ± 3,368 ± 3
CSNC(C)=O.F/C(Cl)=C1\CN1>>CSN[C@](C)(O)[C@@](F)(Cl)C1=NC1,-28 ± 4,116 ± 4
CSNC(C)=O.F/C(Cl)=C1\CN1>>CSN[C@](C)(O)[C@](F)(Cl)C1=NC1,-33 ± 4,134 ± 4
CSNC(C)=O.F/C(Cl)=C1\CN1>>C[SH+]/N=C(/C)[O-].FC(Cl)C1=NC1,92 ± 4,181 ± 4
CSNC(C)=O.F/C(Cl)=C1\CN1>>CS/N=C(/C)O[C@]1([C@H](F)Cl)CN1,-80 ± 4,234 ± 4
CSNC(C)=O.F/C(Cl)=C1\CN1>>CSN(C(C)=O)[C@](F)(Cl)[C@@H]1CN1,-137 ± 4,246 ± 9
CO[C@H]1C=C[C@H](N)[C@@H]1C>>C=O.C[C@@H]1C=CC[C@@H]1N,44 ± 3,205 ± 3
CO[C@H]1C=C[C@H](N)[C@@H]1C>>CC1C=CC=C1N.CO,31 ± 3,256 ± 3
CO[C@H]1C=C[C@H](N)[C@@H]1C>>CO[C@H]1C=[C-][C@H]([NH3+])[C@@H]1C,294 ± 3,308 ± 3
CO[C@H]1C=C[C@H](N)[C@@H]1C>>CO[C@H]1C[C@@H]2N[C@@H]2[C@@H]1C,31 ± 3,322 ± 3
CO[C@H]1C=C[C@H](N)[C@@H]1C>>CO[C@H]1[C@H]2C[C@H](N)[C@@]12C,108 ± 3,371 ± 9
CO[C@H]1C=C[C@H](N)[C@@H]1C>>CCC(/C=C\C=N)OC,39 ± 3,417 ± 3